Calculated reaction path (gas phase, electronic energies; ±0.03 eV)

OCCCc1cccc(Br)c1 → BrC1=CC=CC2(CCCO2)C1

Reactant (Å):
C -1.1 0.1 -1.2
C -0.9 0.8 -2.3
C 0.4 0.8 -2.9
C 1.4 0.1 -2.2
C 1.2 -0.6 -1.0
C -0.1 -0.6 -0.5
C -0.4 -1.3 0.8
Br 3.2 0.1 -2.9
C 0.3 -0.7 2.0
C -0.5 0.5 2.6
O -0.8 1.5 1.7
H -2.1 0.1 -0.7
H -1.7 1.3 -2.8
H 0.6 1.3 -3.8
H 2.0 -1.1 -0.5
H -0.0 -2.3 0.7
H -1.5 -1.4 1.0
H 0.3 -1.4 2.8
H 1.3 -0.4 1.8
H -1.5 0.2 2.9
H 0.0 0.9 3.5
H 0.1 1.8 1.2

Transition state (Å), 2.88 eV above it:
C -1.3 0.1 -1.1
C -1.1 0.7 -2.2
C 0.2 1.1 -2.7
C 1.3 0.6 -1.9
C 1.1 -0.0 -0.6
C -0.3 -0.3 -0.2
C -0.5 -1.4 0.8
Br 3.1 1.0 -2.4
C 0.2 -1.0 2.1
C -0.1 0.5 2.3
O -0.1 1.1 1.1
H -2.4 -0.2 -0.8
H -1.9 1.0 -2.9
H 0.4 1.6 -3.6
H 1.9 -0.7 -0.3
H -0.2 -2.3 0.4
H -1.6 -1.5 1.0
H -0.1 -1.6 2.9
H 1.3 -1.1 2.0
H -1.2 0.5 2.8
H 0.5 1.0 3.0
H 1.0 0.9 0.3

Product (Å), at 0.92 eV:
C -1.3 -0.0 -1.0
C -1.1 0.6 -2.2
C 0.2 1.1 -2.6
C 1.3 0.8 -1.8
C 1.1 -0.2 -0.7
C -0.3 -0.2 -0.0
C -0.5 -1.3 0.9
Br 3.0 1.3 -2.2
C 0.2 -0.9 2.2
C -0.2 0.6 2.2
O -0.4 1.0 0.9
H -2.3 -0.3 -0.8
H -1.9 0.8 -2.9
H 0.4 1.7 -3.4
H 1.3 -1.2 -1.0
H -0.0 -2.3 0.5
H -1.5 -1.5 1.1
H -0.2 -1.4 3.1
H 1.3 -1.0 2.2
H -1.2 0.8 2.7
H 0.5 1.3 2.7
H 1.9 0.0 0.1

Bond lengths, start to saddle to product (Å; atoms in order): O11-H22 0.96, 1.38, 2.55; C5-H22 3.42, 1.30, 1.09; C6-O11 3.08, 1.94, 1.44